[1,2] shift of a group: 6 computed examples (electronic energies, gas phase; closed-shell steps only; machine-learned potential, ±3 kJ/mol)

(reaction energy; kJ/mol)
BC(=O)C#CC(C)C>>CC(C)C#C[BH2-]C#[O+]  -119
COC1CCC=C1[N+](=O)[O-]>>COC1CCC=C1ON=O  5
CCP1CC(=S)CC1N>>CCP1(N)=CCC(=S)C1  57
CSC1(C)CC(Br)=NCO1>>C[C-]1CC(Br)=NCO[S+]1C  217
CC(=O)CC1=CCCC1[N+](=O)[O-]>>CC(=O)CC1=CCCC1ON=O  17
O=[N+]([O-])c1ccc(/C=[O+]\[O-])cc1>>O=NOc1ccc(/C=[O+]\[O-])cc1  -2